Computed reactions, easiest found (gas phase, electronic energies; reactants and products apart)

Reactions of BrC#CC1=CC1.C=CC(=S)NN
- NNC1=CC[C@]2(C#CBr)C[C@@H]2S1: barrier 11.0 ± 0.8 kcal/mol, ΔE -49.1 ± 0.8 kcal/mol
- C=C/C(=N\N)S/C(=C/Br)C1=CC1: barrier 29.5 ± 0.8 kcal/mol, ΔE -34.6 ± 0.8 kcal/mol

* * *

Reactions of [N-]=[N+]=NC(=O)CC=O.c1c[nH]cn1
- O=CCC(=O)N1N=N[C@H]2NC=N[C@H]21: barrier 27.5 ± 0.9 kcal/mol, ΔE -11.6 ± 0.9 kcal/mol
- [N-]=[N+]1N=C(CC=O)O[C@H]2NC=N[C@H]21: barrier 56.6 ± 0.9 kcal/mol, ΔE +34.3 ± 0.9 kcal/mol

* * *

Reactions of CNC(=O)/C=C(\C)Br
- C=C(Br)/C=C(\O)NC: barrier 35.9 ± 0.6 kcal/mol, ΔE +21.3 ± 0.6 kcal/mol
- CNC(O)=C=C(C)Br: barrier 67.4 ± 0.6 kcal/mol, ΔE +36.9 ± 0.6 kcal/mol
- Br.C=C=CC(=O)NC: barrier 69.2 ± 0.6 kcal/mol, ΔE +32.4 ± 0.6 kcal/mol
- CC(Br)=C=C=O.CN: barrier 76.8 ± 0.6 kcal/mol, ΔE +54.1 ± 0.6 kcal/mol
- C[C@H](Br)[C@H]1C(=O)N1C: barrier 79.3 ± 2.1 kcal/mol, ΔE +33.2 ± 0.6 kcal/mol

* * *

Reactions of C=CCC(=O)N=[N+]=[N-]
- C=CCc1nnno1: barrier 18.1 ± 0.6 kcal/mol, ΔE +13.2 ± 0.6 kcal/mol
- C=CCN=C=O.N#N: barrier 27.0 ± 0.6 kcal/mol, ΔE -52.8 ± 0.6 kcal/mol
- O=C1CC2CN=NN12: barrier 42.8 ± 0.6 kcal/mol, ΔE +6.5 ± 0.6 kcal/mol
- C=CC=C=O.[N-]=[N+]=N: barrier 59.8 ± 0.6 kcal/mol, ΔE +30.9 ± 0.6 kcal/mol